Isomers, calculated energies in kcal/mol (gas phase, electronic energies; best shapes found; from a machine-learned potential, ±0.5 kcal/mol)

C=C/C(C)=C(/O)C(C)O < C=C/C(C)=C(\O)C(C)O < CC1=CC[C@]1(O)[C@@H](C)O < C[C@H]1O[C@@H]2C[C@@]1(O)[C@H]2C
0, 1, 10, 11

Cc1ccnc(P(C)C)n1 < C=C1C=CN=C(P(C)C)N1 < C[n+]1[c-]ccnc1P(C)C < CC1=C=CN=C(P(C)C)N1
0, 17, 52, 56